Calculated reaction path (gas phase, electronic energies; from a machine-learned potential, ±3 kJ/mol)

C=C[C@@]1(C[C@](O)(S)Cl)CCS1 → C=CC1(CC(=O)S)CCS1.Cl (loss of hydrogen chloride)

Reactant (Å):
C 1.51 0.89 2.34
C 1.14 -0.00 1.43
C 0.09 0.16 0.36
C 0.80 0.07 -1.00
C 0.11 -0.47 -2.24
O 0.95 -0.38 -3.34
S -1.40 0.37 -2.75
Cl -0.20 -2.26 -1.96
C -1.15 -0.72 0.69
C -1.90 0.37 1.47
S -0.94 1.68 0.61
H 1.06 1.87 2.37
H 2.29 0.66 3.05
H 1.61 -0.98 1.42
H 1.69 -0.56 -0.88
H 1.16 1.07 -1.26
H 1.65 -1.04 -3.23
H -1.59 1.02 -1.59
H -0.92 -1.63 1.25
H -1.70 -0.98 -0.21
H -2.97 0.43 1.30
H -1.67 0.38 2.53

Transition state (Å), 69 kJ/mol above it:
C 1.52 0.93 2.33
C 1.17 0.04 1.40
C 0.12 0.21 0.34
C 0.84 0.18 -1.01
C 0.10 -0.12 -2.28
O 0.76 -0.56 -3.32
S -1.40 0.56 -2.67
Cl 0.16 -2.63 -1.61
C -1.09 -0.73 0.61
C -1.93 0.31 1.36
S -0.96 1.69 0.62
H 1.03 1.89 2.40
H 2.29 0.70 3.05
H 1.66 -0.92 1.36
H 1.66 -0.53 -0.97
H 1.28 1.18 -1.18
H 1.15 -1.42 -3.01
H -1.55 1.18 -1.47
H -0.83 -1.62 1.17
H -1.57 -1.05 -0.31
H -2.99 0.35 1.12
H -1.79 0.31 2.44

Product (Å), at -52 kJ/mol:
C 1.53 0.84 2.32
C 1.18 0.05 1.30
C 0.12 0.31 0.27
C 0.80 0.37 -1.11
C -0.08 -0.01 -2.28
O 0.01 -1.10 -2.82
S -1.26 1.13 -2.91
Cl 1.20 -3.28 -0.92
C -1.09 -0.65 0.45
C -1.98 0.34 1.21
S -0.96 1.76 0.67
H 1.03 1.79 2.48
H 2.31 0.55 3.00
H 1.69 -0.90 1.16
H 1.63 -0.34 -1.12
H 1.20 1.37 -1.25
H 0.76 -2.47 -1.83
H -1.14 2.01 -1.90
H -0.85 -1.57 0.98
H -1.54 -0.91 -0.51
H -3.01 0.40 0.88
H -1.94 0.23 2.29

Bond lengths, start to saddle to product (Å; atoms in order): C5–Cl8 1.84, 2.60, 3.76; O6–H17 0.96, 0.99, 1.84; Cl8–H17 2.56, 2.10, 1.30